Lowest calculated barriers found (electronic energies, gas phase; reactants and products apart; closed-shell steps only; from a machine-learned potential)

From N[C@@H](C1=NC1)[C@H]1CON1
1. C=O.N=CC(N)C1=NC1; reaction energy -113 ± 3 kJ/mol; Ea = 156 ± 9 kJ/mol
2. N=C(CO)C(N)C1=NC1; reaction energy -210 ± 3 kJ/mol; Ea = 375 ± 3 kJ/mol

* * *

From C1=CCC=C1.COC#N
1. COC1=N[C@@H]2C=C[C@H]1C2; reaction energy -84 ± 3 kJ/mol; Ea = 110 ± 3 kJ/mol
2. CO[C@@H]1C=CC[C@@H]1C#N; reaction energy -117 ± 3 kJ/mol; Ea = 179 ± 3 kJ/mol
3. CO[C@@H]1C=C[C@H](C#N)C1; reaction energy -117 ± 3 kJ/mol; Ea = 216 ± 9 kJ/mol
4. C[C@@H]1CC=C[C@H]1N=C=O; reaction energy -206 ± 3 kJ/mol; Ea = 227 ± 3 kJ/mol
5. N#COCC1C=CCC1; reaction energy -94 ± 3 kJ/mol; Ea = 234 ± 3 kJ/mol

* * *

From CNCPNC
1. CN[P-]C[NH2+]C; reaction energy 142 ± 2 kJ/mol; Ea = 190 ± 2 kJ/mol

* * *

From BC1=CCCC1
1. B1[C@@H]2CCC[C@@H]12; reaction energy 199 ± 2 kJ/mol; Ea = 232 ± 2 kJ/mol
2. BC(=C)/C=C\C; reaction energy 74 ± 2 kJ/mol; Ea = 364 ± 2 kJ/mol

* * *

From CC(=O)CC#N.[SiH4]
1. CC(CC#N)O[SiH3]; reaction energy -167 ± 2 kJ/mol; Ea = 148 ± 2 kJ/mol
2. CC(=O)C/C=N/[SiH3]; reaction energy -87 ± 2 kJ/mol; Ea = 218 ± 2 kJ/mol
3. CC(=O)CC(=N)[SiH3]; reaction energy -45 ± 2 kJ/mol; Ea = 279 ± 3 kJ/mol

* * *

From CCO[C@@]1(OC)C[C@@H]1C
1. C=C.CO[C@]1(O)C[C@@H]1C; reaction energy 78 ± 2 kJ/mol; Ea = 305 ± 2 kJ/mol
2. CC1CC1=O.CCOC; reaction energy 100 ± 2 kJ/mol; Ea = 328 ± 2 kJ/mol
3. CC=O.CO[C@@H]1C[C@@H]1C; reaction energy 50 ± 2 kJ/mol; Ea = 408 ± 2 kJ/mol

* * *

From C=C/C=C\OC.N#CCC#N
1. CO/C=C\C(C)C(C#N)C#N; reaction energy -103 ± 3 kJ/mol; Ea = 173 ± 9 kJ/mol
2. C=CC(COC)N=C=CC#N; reaction energy 16 ± 3 kJ/mol; Ea = 182 ± 3 kJ/mol

* * *

From C=CC=C.N#CC=O
1. N#CC1CC=CCO1; reaction energy -133 ± 2 kJ/mol; Ea = 83 ± 2 kJ/mol
2. C/C=C\CC(=O)C#N; reaction energy -126 ± 2 kJ/mol; Ea = 135 ± 2 kJ/mol
3. C=C=CCC(O)C#N; reaction energy -40 ± 2 kJ/mol; Ea = 146 ± 2 kJ/mol
4. C=CC1CN=C=CO1; reaction energy 133 ± 2 kJ/mol; Ea = 214 ± 2 kJ/mol

* * *

From N#CCF.O=[O+][O-]
1. FCC1=NOOO1; reaction energy -76 ± 3 kJ/mol; Ea = 74 ± 3 kJ/mol

* * *

From C/C=C\P(S)C(C)C
1. C=CC.CC(C)P=S; reaction energy 80 ± 2 kJ/mol; Ea = 219 ± 2 kJ/mol
2. C/C=C\P=S.CCC; reaction energy 64 ± 2 kJ/mol; Ea = 262 ± 2 kJ/mol
3. C=C/C=P/S.CCC; reaction energy 101 ± 2 kJ/mol; Ea = 284 ± 2 kJ/mol

* * *

From N#Cc1ccccc1.c1cc[nH]c1
1. N#CC1=C[C@@H]2[C@H](C=C1)[C@H]1C=C[C@@H]2N1; reaction energy 121 ± 4 kJ/mol; Ea = 174 ± 4 kJ/mol
2. N#CC1=C[C@@H]2C=C[C@H]1[C@H]1NC=C[C@@H]21; reaction energy 93 ± 4 kJ/mol; Ea = 184 ± 4 kJ/mol
3. C1=N[C@@H]2NC=C[C@@H]2[C@H]2C=CC=CC=12; reaction energy 255 ± 4 kJ/mol; Ea = 277 ± 4 kJ/mol
4. C1=N[C@@H]2NC=C[C@@H]2[C@@H]2C=CC=CC=12; reaction energy 262 ± 4 kJ/mol; Ea = 279 ± 4 kJ/mol
5. C1=CC(/N=C/c2ccccc2)C=N1; reaction energy 76 ± 4 kJ/mol; Ea = 289 ± 4 kJ/mol
6. C(=Nc1ccc[nH]1)=C1C=CC=CC1; reaction energy 150 ± 4 kJ/mol; Ea = 395 ± 4 kJ/mol
7. C(=Nc1cc[nH]c1)=C1C=CC=CC1; reaction energy 156 ± 4 kJ/mol; Ea = 400 ± 9 kJ/mol

* * *

From CC(=O)NC#N.c1ccncc1
1. CC(=O)N=C=N.c1ccncc1; reaction energy 35 ± 4 kJ/mol; Ea = 65 ± 4 kJ/mol